Calculated relative energies of isomers, kJ/mol (electronic energies, gas phase; best shapes found)

| isomer | energy |
|---|---|
| N#C[C@H]1[C@H]2C[C@]1(Cl)C[SiH2]2 | 0 |
| C=C(Cl)/C(C#N)=C\[SiH2]C | 27 ± 3 |
| C[SiH2]C1CC(Cl)=C1C#N | 39 ± 3 |
| C[Si@H]1[C@@H]2C[C@@H](Cl)[C@@]21C#N | 68 ± 3 |

---

| isomer | energy |
|---|---|
| C=C1C[C@H]2CC=C[C@@H]1C2 | 0 |
| CC1(C)[C@H]2C=CC=C[C@H]21 | 42 ± 2 |
| C=C(C)C1C=CCC=C1 | 46 ± 2 |
| C=C(C)[C@H]1[C@@H]2C=CC[C@@H]21 | 91 ± 2 |

---

| isomer | energy |
|---|---|
| CC/C(C=O)=C(\C)NC | 0 |
| CCC(=C/O)/C(C)=N/C | 20 ± 3 |
| CCC(C=O)/C(C)=N/C | 36 ± 3 |
| C=N[C@]1(C)[C@H](O)[C@H]1CC | 114 ± 3 |

---

| isomer | energy |
|---|---|
| CC1=CC(C)CN(C)C1 | 0 |
| C=C(C)CC(C)/C=N/C | 43 ± 3 |
| CC1=C[C-](C)C[NH+](C)C1 | 242 ± 3 |

---

| isomer | energy |
|---|---|
| CC(Cl)COC=O | 0 |
| O[C@H]1CC[C@H](Cl)O1 | 8 ± 2 |
| O[C@H]1C[C@H](Cl)CO1 | 27 ± 2 |
| O=CCC(Cl)CO | 53 ± 2 |
| O/C=C/C(Cl)CO | 83 ± 2 |

---

| isomer | energy |
|---|---|
| CC1=CC[SiH](N)N(C)C1 | 0 |
| C/C=C1/CN(C)[SiH](N)C1 | 11 ± 3 |
| C/C=C1\CN(C)[SiH](N)C1 | 12 ± 3 |
| C=C[C@]1(C)CN(C)[Si@@H]1N | 80 ± 3 |
| C=C1CCN[SiH2]N(C)C1 | 83 ± 3 |
| C=CC(=C)CN(C)[SiH2]N | 116 ± 3 |
| CN(CC1=CCC1)[SiH2]N | 157 ± 3 |

---

| isomer | energy |
|---|---|
| C=C(C)C(=C)CCl | 0 |
| C=C(C)/C(C)=C\Cl | 7 ± 2 |
| CC1=C(CCl)CC1 | 27 ± 2 |

---

| isomer | energy |
|---|---|
| C/C(=N\O)C1=CCC=C1 | 0 |
| C#CC(C=C)/C(C)=N/O | 167 ± 3 |
| C#C[C@H]1[C@H](C)[C@]1(C)N=O | 236 ± 3 |
| C=C[C@H]1C(=C)[C@@]1(C)N=O | 241 ± 3 |

---

| isomer | energy |
|---|---|
| N=CC1(CN)CCCC1 | 0 |
| CCC1(CN)C=NCC1 | 11 ± 3 |
| CCC1(C=N)CCNC1 | 28 ± 3 |
| C=CC(C=N)(CC)CN | 79 ± 3 |
| CC[C@]1(C=N)CN[C@H]1C | 94 ± 3 |

---

| isomer | energy |
|---|---|
| C=CC[C@H]1C=CC=C[C@H]1C#N | 0 |
| C=CC[C@@H]1C=C[C@H](C#N)C=C1 | 5 ± 3 |
| C=CC[C@H]1[C@H]2C=C(C#N)C[C@H]21 | 33 ± 3 |